[1,3] shift of a group, calculated (gas phase, electronic energies; closed-shell steps only)

(reaction energy, barrier; kJ/mol)
- O=C=C1O/C1=N\S → O=C=C1C(=O)N1S: -59 ± 2, 61 ± 9
- C=C1NN(C)C1(C#N)N=O → CN1NC(CN=O)=C1C#N: -22 ± 3, 64 ± 9
- O=C=C(O)C1CC1=O → O=C1CC=C(O)C1=O: -243 ± 1, 108 ± 1
- O=C1CN(OC=S)C1=O → O=CSN1CC(=O)C1=O: -176 ± 3, 115 ± 3
- OC1=C(F)[C@H]2C[C@]1(O)C2 → OC1=C(O)[C@@]2(F)C[C@H]2C1: -90 ± 3, 143 ± 9
- CC1=C(Cl)[C@]2(Br)C[C@H]1C2 → C[C@@]12C[C@@H]1CC(Br)=C2Cl: -67 ± 3, 163 ± 9
- SBC(Br)C#CS → SBC=C=C(S)Br: -9 ± 2, 182 ± 9
- CB(C)C(=S)C(F)Br → CB(C)/C(=C/F)SBr: -9 ± 2, 190 ± 9
- C/C=C1/OCC1(Cl)Br → CC(Br)C1=C(Cl)CO1: 12 ± 2, 199 ± 9
- CS/C(C)=C\C[SiH3] → C=CC(C)([SiH3])SC: 19 ± 2, 202 ± 2
- CC1C(N)=C(Br)N1N → CC1N=C(Br)C1(N)N: -123 ± 2, 206 ± 9
- C=C1CC1(O)P → OC1=C(CP)C1: 41 ± 2, 254 ± 2
- CC(C)/C(=C\F)CF → C=C(C(C)C)C(F)F: -33 ± 2, 254 ± 2
- CNC(=O)COO → COC(=N)COO: 80 ± 2, 316 ± 2
- C=C(C)OC(F)SC(C)(C)N → CC(=O)CC(F)SC(C)(C)N: -75 ± 3, 327 ± 9